Computed reactions, easiest found (gas phase, electronic energies; products apart, ions in contact; from a machine-learned potential, ±0.02 eV)

{"reactant": "CCC(F)N(C)C=N", "reactions_ev": [{"product": "CC/C=[N+](/C)C=N.[F-]", "barrier": 2.27, "reaction_energy": 2.19, "type": "dissociation"}, {"product": "C#N.CCC(F)NC", "barrier": 2.91, "reaction_energy": 0.63, "type": "loss of hydrogen cyanide"}, {"product": "C/C=C\\F.C/N=C\\N", "barrier": 3.37, "reaction_energy": 1.2}, {"product": "C/C=C/F.CNC=N", "barrier": 3.7, "reaction_energy": 1.15}, {"product": "C=N.CC/C(F)=N/C", "barrier": 4.14, "reaction_energy": 1.1}]}
{"reactant": "CC(=C=S)C(N)O", "reactions_ev": [{"product": "CC#CS.NC=O", "barrier": 1.25, "reaction_energy": 0.54}, {"product": "CC#CS.N=CO", "barrier": 1.54, "reaction_energy": 1.01}, {"product": "CC(=C=S)C=O.N", "barrier": 1.74, "reaction_energy": 0.17, "type": "loss of ammonia"}, {"product": "CC(=C=S)C=N.O", "barrier": 2.14, "reaction_energy": 0.37, "type": "loss of water"}]}
{"reactant": "CC(C)(N=N)C1=CN1", "reactions_ev": [{"product": "CC(C)=C1CN1.N#N", "barrier": 0.35, "reaction_energy": -3.53, "type": "loss of nitrogen"}, {"product": "CC(C)=C=CN.N#N", "barrier": 0.76, "reaction_energy": -3.94, "type": "loss of nitrogen"}]}